Computed reactant, transition state and product (electronic energies, gas phase; from a machine-learned potential, ±0.6 kcal/mol)

N=C1SN[C@@H]2N[C@@]1(Br)O2 → N=CNSC(=N)C(=O)Br

Start (Å)
N 0.85 2.35 0.77
C 0.61 1.15 0.46
S 1.90 -0.05 0.70
N 1.05 -1.55 0.48
C -0.22 -1.39 -0.14
N -0.14 -0.42 -1.24
C -0.60 0.52 -0.21
Br -1.93 1.80 -0.75
O -1.09 -0.50 0.64
H 0.07 2.95 0.48
H 0.91 -1.96 1.39
H -0.68 -2.36 -0.33
H -0.90 -0.59 -1.89

Saddle point (Å), 12 kcal/mol above the start
N 0.83 2.35 0.80
C 0.57 1.16 0.47
S 1.91 -0.01 0.70
N 1.07 -1.49 0.44
C -0.06 -1.48 -0.26
N -0.23 -0.44 -1.17
C -0.68 0.49 -0.09
Br -1.84 1.90 -0.92
O -1.27 -0.30 0.79
H 0.05 2.96 0.56
H 1.11 -2.14 1.20
H -0.59 -2.42 -0.34
H -1.01 -0.61 -1.78

Product (Å), -23 kcal/mol from the start
N 0.99 2.41 0.41
C 0.53 1.24 0.56
S 1.71 -0.06 0.75
N 0.83 -1.47 0.50
C 0.14 -1.70 -0.67
N 0.12 -0.84 -1.61
C -0.93 0.91 0.72
Br -2.10 2.09 -0.29
O -1.38 0.06 1.42
H 0.24 3.10 0.34
H 0.45 -1.90 1.33
H -0.36 -2.67 -0.68
H -0.39 -1.20 -2.41

Changing bonds at start, saddle and product (Å; atoms numbered as listed): C5-O9 1.47, 1.99, 3.13; N6-C7 1.47, 1.49, 3.10